Lowest calculated barriers found (gas phase, electronic energies; products apart; closed-shell steps only; from a machine-learned potential)

Reactant: CC#CC(C)CC
Product: C=C.CC=C=CC
Reaction energy: 28.9 ± 0.3 kcal/mol
Barrier: 61.1 ± 0.3 kcal/mol

Reactant: CC#CC(C)CC
Product: C/C=C1/CC1CC
Reaction energy: 7.7 ± 0.3 kcal/mol
Barrier: 88.9 ± 2.0 kcal/mol

Reactant: CC#CC(C)CC
Product: CC=C1[C@@H](C)[C@@H]1C
Reaction energy: 6.4 ± 0.3 kcal/mol
Barrier: 104.4 ± 0.3 kcal/mol

Reactant: CC#CC(C)CC
Product: C#CC.C/C=C/C
Reaction energy: 25.9 ± 0.3 kcal/mol
Barrier: 107.5 ± 0.3 kcal/mol

Reactant: CCC(C)[Si](C)(C)C
Product: C.C/C=C/[Si](C)(C)C
Reaction energy: 16.1 ± 0.6 kcal/mol
Barrier: 89.3 ± 2.1 kcal/mol

Reactant: CCC(C)[Si](C)(C)C
Product: C/C=C/C.C[SiH](C)C
Reaction energy: 27.3 ± 0.6 kcal/mol
Barrier: 89.8 ± 0.6 kcal/mol

Reactant: CCC(C)[Si](C)(C)C
Product: C.C=C(C)[Si](C)(C)C
Reaction energy: 17.1 ± 0.6 kcal/mol
Barrier: 92.0 ± 2.1 kcal/mol

Reactant: CCC(C)[Si](C)(C)C
Product: C=[Si](C)C.CCCC
Reaction energy: 49.7 ± 0.6 kcal/mol
Barrier: 93.9 ± 0.6 kcal/mol

Reactant: CCC(C)[Si](C)(C)C
Product: C.CCC1C[Si]1(C)C
Reaction energy: 37.7 ± 0.6 kcal/mol
Barrier: 98.4 ± 0.6 kcal/mol

Reactant: CCC(C)[Si](C)(C)C
Product: C=C.CC[Si](C)(C)C
Reaction energy: 24.3 ± 0.6 kcal/mol
Barrier: 110.5 ± 0.6 kcal/mol

Reactant: CCC(C)c1ccco1
Product: C[C@@H]1[C@@H](C)C12C=CCO2
Reaction energy: 29.7 ± 0.4 kcal/mol
Barrier: 81.9 ± 0.4 kcal/mol

Reactant: CCC(C)c1ccco1
Product: CCC(C)=C=C/C=C\O
Reaction energy: 34.0 ± 0.4 kcal/mol
Barrier: 83.6 ± 0.4 kcal/mol

Reactant: CCC(C)c1ccco1
Product: CCC(C)C=C=CC=O
Reaction energy: 29.6 ± 0.4 kcal/mol
Barrier: 90.6 ± 0.4 kcal/mol

Reactant: CCC(C)c1ccco1
Product: C=C=CC(=O)C(C)CC
Reaction energy: 25.9 ± 0.4 kcal/mol
Barrier: 91.6 ± 0.4 kcal/mol

Reactant: CCC(C)c1ccco1
Product: CCC(C)C#CCC=O
Reaction energy: 32.8 ± 0.4 kcal/mol
Barrier: 102.0 ± 0.4 kcal/mol

Reactant: CCC(C)C(N)=O
Product: CCC(C)C(=N)O
Reaction energy: 11.3 ± 0.5 kcal/mol
Barrier: 46.2 ± 0.5 kcal/mol

Reactant: CCC(C)C(N)=O
Product: CC/C(C)=C(\N)O
Reaction energy: 24.5 ± 0.5 kcal/mol
Barrier: 71.5 ± 0.5 kcal/mol

Reactant: CCC(C)C(N)=O
Product: CCC(C)=C=O.N
Reaction energy: 38.9 ± 0.5 kcal/mol
Barrier: 80.1 ± 0.5 kcal/mol

Reactant: CCC(C)C(N)=O
Product: CCCC.N=C=O
Reaction energy: 17.2 ± 0.5 kcal/mol
Barrier: 85.7 ± 0.5 kcal/mol

Reactant: CCC(C)OC
Product: C=CCC.CO
Reaction energy: 19.3 ± 0.2 kcal/mol
Barrier: 68.3 ± 0.2 kcal/mol

Reactant: CCC(C)OC
Product: C/C=C\C.CO
Reaction energy: 17.9 ± 0.2 kcal/mol
Barrier: 71.8 ± 0.2 kcal/mol

Reactant: CCC(C)OC
Product: C=C(CC)OC.[H][H]
Reaction energy: 31.0 ± 0.2 kcal/mol
Barrier: 110.4 ± 2.0 kcal/mol

Reactant: CC(=O)NCC(=O)S
Product: CC(=O)NCC(O)=S
Reaction energy: 1.6 ± 0.6 kcal/mol
Barrier: 32.4 ± 0.6 kcal/mol

Reactant: CC(=O)NCC(=O)S
Product: CNC(C)=O.O=C=S
Reaction energy: -5.9 ± 0.6 kcal/mol
Barrier: 50.5 ± 0.6 kcal/mol

Reactant: CC(=O)NCC(=O)S
Product: C=C(O)NCC(=O)S
Reaction energy: 25.8 ± 0.6 kcal/mol
Barrier: 68.2 ± 0.6 kcal/mol

Reactant: CC(=O)NCC(=O)S
Product: C.O=C1CNC(=O)S1
Reaction energy: 2.1 ± 0.6 kcal/mol
Barrier: 83.8 ± 0.6 kcal/mol